Calculated barriers (gas phase, electronic energies; relative to separate molecules; closed-shell steps only; from a machine-learned potential)

CC(=O)/C(=C\CCl)C(=O)CS
  C/C(O)=C(/C=C/Cl)C(=O)CS   barrier 124 ± 3 kJ/mol
  CC(=O)/C(=C\CCl)C1(O)CS1   barrier 158 ± 3 kJ/mol
  C=S.CC(=O)C(=C=O)CCCl   barrier 213 ± 3 kJ/mol
  C=C(O)/C(=C\CCl)C(=O)CS   barrier 295 ± 3 kJ/mol
  O=C(CS)C1(CCCl)CC1=O   barrier 300 ± 9 kJ/mol

CC(N)(OCl)N(O)P
  CC(N)=O.Cl.O=NP   barrier 109 ± 9 kJ/mol
  CC(=N)N(O)P.OCl   barrier 133 ± 2 kJ/mol
  COC(N)(Cl)N(O)P   barrier 180 ± 3 kJ/mol
  CC(N)(N=P)OCl.O   barrier 229 ± 2 kJ/mol

CC(=S)N(C)F.SC1=C2SC12
  CN(F)[C@@]1(C)S[C@]12SC=C2S   barrier -5 ± 3 kJ/mol
  CN(F)[C@@]1(C)S[C@@]12SC=C2S   barrier -1 ± 3 kJ/mol

C[Si](C)(C)[SiH2]Cl
  C[SiH2][Si](C)(C)Cl   barrier 291 ± 2 kJ/mol
  C.C[Si](C)=[SiH]Cl   barrier 358 ± 2 kJ/mol
  C[Si]1(C)C[SiH]1Cl.[H][H]   barrier 393 ± 2 kJ/mol
  C.C=[Si](C)[SiH2]Cl   barrier 395 ± 2 kJ/mol

CSC(=N)SC.NC/C(N)=C\O
  CSC(NC(O)C(=N)CN)SC   barrier 200 ± 4 kJ/mol

C/C=C1\CC[C@@H](C)[C@H]1F
  C=CCC/C(=C/F)CC   barrier 295 ± 3 kJ/mol
  C=C(C)C(F)C(=C)CC   barrier 354 ± 9 kJ/mol

C=C/C(CCF)=C1/CC1Cl
  C=C1C(CCF)=CCC1Cl   barrier 190 ± 9 kJ/mol
  C=CC(C=C)=C1CC1Cl.F   barrier 271 ± 3 kJ/mol
  FCC/C(=C\CCl)C1=CC1   barrier 275 ± 3 kJ/mol
  C=C=C(CCF)C1=CC1.Cl   barrier 283 ± 3 kJ/mol

C=C[Si@@](C)(O)[C@@H]1CN[C@@H]1F
  C=C[Si@@](C)(O)[C@H]1C=NC1.F   barrier 166 ± 3 kJ/mol